Isomers, calculated energies in kcal/mol (gas phase, electronic energies; best shapes found; ±0.7 kcal/mol)

isomer,energy
CC#CC(N)(N)C(=S)CF,0.0
CC#CC(N)(N)/C(S)=C\F,4.2
C=C=C1C(N)(N)C1(S)CF,15.3
C=C=[C-]C(N)([NH3+])C(=S)CF,40.9